Loss of hydrogen chloride: 6 computed examples (gas phase, electronic energies; products apart; closed-shell steps only; ±2 kJ/mol)

reaction energy in kJ/mol
CC(O)(Cl)OCF>>CC(=O)OCF.Cl  -14
CCOC(C)(Cl)SN>>C=C(OCC)SN.Cl  89
C[C@@H](Cl)[C@]1(O)CN=CO1>>CC1CN=COC1=O.Cl  8
C=NC(=S)Cl>>Cl.S=C1C=N1  151
N=COC(N)CCl>>C=C(N)OC=N.Cl  79
C[C@@H]1N[Si@@]1(C)Cl>>C=[Si]1NC1C.Cl  357